Isomers, calculated energies in kcal/mol (electronic energies, gas phase; best shapes found; machine-learned potential, ±0.4 kcal/mol)

| isomer | energy |
|---|---|
| CC(=O)/C=C\CC(=O)O | 0.0 |
| C/C(O)=C/C=C/C(=O)O | 2.8 |
| C/C(O)=C/C=C\C(=O)O | 4.3 |
| C=C/C=C(/C)OC(=O)O | 8.8 |
| C=C(O)/C=C\CC(=O)O | 12.2 |
| CC1=C[C@H]2C[C@@](O)(O1)O2 | 30.1 |